Loss of formaldehyde: 6 computed examples (gas phase, no zero-point energy; products apart; closed-shell steps only; machine-learned potential)

(barrier, reaction energy; eV)
COPC(CO)CCl | C=O.COPCCCl | 4.09 ± 0.03 | 0.87 ± 0.02
C=C(NC)C(=O)OC | C=O.CNC(C)=C=O | 3.40 ± 0.02 | 2.07 ± 0.02
COC/C(Cl)=C1/CC1=O | C=C(Cl)C1CC1=O.C=O | 2.04 ± 0.03 | 0.08 ± 0.03
C/N=C(/NN)N(O)CO | C/N=C(/NN)NO.C=O | 2.13 ± 0.03 | 0.81 ± 0.03
CC/C(O)=C(\F)CO | C=O.CC/C(O)=C/F | 3.49 ± 0.09 | 0.85 ± 0.02
C=C=C(CO)CS | C=C=CCS.C=O | 3.83 ± 0.02 | 0.91 ± 0.02